Isomers by computed energy, eV (gas phase, no zero-point energy; best shapes found; ±0.03 eV)

isomer,energy
N=c1ccc(OP)co1,0.00
NC#C/C=C(\C=O)OP,1.50
NC1=C=CC(OP)=CO1,1.79